[4+2] cycloaddition: 6 computed examples (gas phase, electronic energies; relative to separate molecules; ±0.8 kcal/mol)

reaction energy in kcal/mol
C=C/C=C\Cl.COn1ncnn1 → CON1N2CC(/C=C\Cl)N1C=N2: 20.0
Brc1ncon1.C#CC(O)NN → NN[C@H](O)C1=CN2O[C@@H]1N=C2Br: 0.6
C#CC(=C)SN.C=C(N)C(N)=S → NSC1=C=CCC(N)(C(N)=S)C1: -16.1
C=C(C)N(C)P.C=CC#CNN → CN(P)C1(C)CC=C=C(NN)C1: -22.1
C=CC1=C(C)N1.Fc1c(Cl)nnp1S → C=C[C@]12N[C@@]1(C)[C@@]1(F)C(Cl)=NN2P1S: -57.8
C=N/C=C1/CO1.O=c1[nH]sc(=O)o1 → O=C1O[C@]2(CN=C[C@@]3(CO3)O2)NS1: -29.1